Calculated reactions and barriers (electronic energies, gas phase; products apart; machine-learned potential)

reactant: CN(S)C([OH:1])=[S:2]
product: CN(S)C(=[O:1])[SH:2]
bonds: broken O1–H3; formed S2–H3
barrier: 107 ± 2 kJ/mol
reaction energy: -24 ± 2 kJ/mol

reactant: C[N:1](C(O)=[S:3])[SH:2]
product: C/[N:1]=C(\O)[S:3][SH:2]
bonds: broken N1–S2; formed S2–S3
barrier: 195 ± 2 kJ/mol
reaction energy: -4 ± 2 kJ/mol

reactant: CN([SH:1])[C:2](O)=S
product: C[N+](=[S:1])[CH:2](O)[S-]
bonds: broken S1–H3; formed C2–H3
barrier: 252 ± 2 kJ/mol
reaction energy: 163 ± 9 kJ/mol

reactant: C[N:1]([SH:2])[C:3](=S)[OH:4]
product: C[N:1]=[C:3]=S.[SH:2][OH:4]
bonds: broken N1–S2, C3–O4; formed S2–O4
barrier: 270 ± 2 kJ/mol
reaction energy: 93 ± 2 kJ/mol